[R]c1ccc[nH]1 with ozone ([3+2] cycloaddition): computed barriers against R (electronic energies, gas phase; relative to separate molecules; lowest routes found; machine-learned potential, ±0.9 kcal/mol)

R = benzyl: O=[O+][O-].c1ccc(Cc2ccc[nH]2)cc1 → C1=C[C@@H]2OOO[C@]2(Cc2ccccc2)N1

barrier, reaction energy (kcal/mol)
benzyl: 1.3, -41.0
fluoro: 2.4, -48.2
oxiranyl: 2.6, -38.6
methoxymethyl: 3.7, -38.5
2-thienyl: 3.9, -37.4
difluoromethyl: 4.1, -37.7
trifluoromethoxy: 4.7, -42.5
chloro: 5.2, -39.1
trifluoromethyl: 6.2, -36.9
propynyl: 6.4, -32.5
cyclobutyl: 8.2, -39.2
formyl: 8.7, -29.9